Calculated reactions, lowest barriers found (electronic energies, gas phase; reactants and products apart; closed-shell steps only)

C[C@H]1[C@@](C)(N(N)S)[C@]1(C)N
  C[C@H]1[C@@](C)(N([NH3+])[S-])[C@]1(C)N   ΔE = 24.5 ± 0.7 kcal/mol, barrier 37.1 ± 0.7 kcal/mol  ([1,3] hydrogen shift)
  CCC(C)(C(C)=N)N(N)S   ΔE = -12.8 ± 0.7 kcal/mol, barrier 65.9 ± 2.1 kcal/mol

O=CC1C[NH+]2CC2=C1[O-]
  C=C1NCC(C=O)C1=O   ΔE = -56.6 ± 0.6 kcal/mol, barrier 22.0 ± 0.6 kcal/mol  (ring opening)
  O=CC1C[NH+]2C=C2[C-]1O   ΔE = 39.2 ± 0.7 kcal/mol, barrier 68.9 ± 0.7 kcal/mol  ([1,4] hydrogen shift)

CC12CN(N1)SN2
  C/C(CN=N)=[NH+]/[S-]   ΔE = -13.4 ± 0.5 kcal/mol, barrier 19.7 ± 0.5 kcal/mol

O=C(Cl)/C(=C\S)N(S)Br
  O/C(Cl)=C(\C=S)N(S)Br   ΔE = 5.6 ± 0.7 kcal/mol, barrier 8.4 ± 0.6 kcal/mol  ([1,5] hydrogen shift)
  Cl.O=C=C(C=S)N(S)Br   ΔE = 24.9 ± 0.6 kcal/mol, barrier 30.0 ± 0.6 kcal/mol  (loss of hydrogen chloride)

C[C@@H]1C[C@@H](N)N=N1
  CC1=NN=CC1.N   ΔE = 7.4 ± 0.5 kcal/mol, barrier 51.7 ± 0.5 kcal/mol  (loss of ammonia)
  C=CC.[N-]=[N+]=CN   ΔE = 44.7 ± 0.5 kcal/mol, barrier 55.4 ± 0.5 kcal/mol  (retro-[3+2] cycloaddition)
  CC(CC=N)N=N   ΔE = 17.1 ± 0.5 kcal/mol, barrier 58.5 ± 0.5 kcal/mol
  CC1=[NH+][N-]C(N)C1   ΔE = 21.4 ± 0.5 kcal/mol, barrier 66.0 ± 0.5 kcal/mol  ([1,2] hydrogen shift)
  CC1CC(N)=[NH+][N-]1   ΔE = 25.8 ± 0.5 kcal/mol, barrier 66.2 ± 0.5 kcal/mol  ([1,2] hydrogen shift)
  CC1C=CN=N1.N   ΔE = 15.4 ± 0.5 kcal/mol, barrier 71.3 ± 0.5 kcal/mol  (loss of ammonia)
  C.NC1=NN=CC1   ΔE = 6.4 ± 0.5 kcal/mol, barrier 76.2 ± 0.5 kcal/mol  (loss of methane)
  C[C@@H]1C[C@H]2NN2N1   ΔE = 32.8 ± 0.5 kcal/mol, barrier 86.3 ± 0.5 kcal/mol
  CC(C)/N=N\C=N   ΔE = 24.8 ± 0.5 kcal/mol, barrier 102.2 ± 0.5 kcal/mol

C[C@@H]1CC=N[C@@H]1Br
  Br.CC1C=CN=C1   ΔE = 19.0 ± 0.5 kcal/mol, barrier 37.7 ± 0.5 kcal/mol  (loss of hydrogen bromide)
  C[C@H]1C=N[C@@H](Br)C1   ΔE = 0.1 ± 0.5 kcal/mol, barrier 42.7 ± 0.5 kcal/mol  ([1,3] shift of a group)
  [C-]#[N+]C(Br)C(C)C   ΔE = 19.1 ± 0.5 kcal/mol, barrier 82.3 ± 0.5 kcal/mol

C/C=C(\F)C(F)(CC)C(O)O
  C/C=C(\F)C(F)(C=O)CC.O   ΔE = 12.9 ± 0.8 kcal/mol, barrier 47.0 ± 0.8 kcal/mol  (loss of water)
  C=C/C(F)=C(\CC)C(O)O.F   ΔE = 15.9 ± 0.8 kcal/mol, barrier 79.7 ± 0.8 kcal/mol  (loss of hydrogen fluoride)
  C/C=C(\F)C(F)CC.O=CO   ΔE = 2.6 ± 0.8 kcal/mol, barrier 83.4 ± 0.8 kcal/mol  (loss of formic acid)
  CC[C@@]1(F)[C@H](F)[C@@H](C)O[C@@H]1O   ΔE = -7.7 ± 0.8 kcal/mol, barrier 83.9 ± 0.8 kcal/mol

CCC(Cl)C#CC(=N)COC
  C=C(N)C#CC(Cl)CC.C=O   ΔE = 9.7 ± 0.8 kcal/mol, barrier 50.2 ± 0.8 kcal/mol  (loss of formaldehyde)
  C/C=C/C#CC(=N)COC.Cl   ΔE = 12.6 ± 0.8 kcal/mol, barrier 58.1 ± 0.8 kcal/mol  (loss of hydrogen chloride)
  C#CC(Cl)CC.COC=C=N   ΔE = 40.3 ± 0.8 kcal/mol, barrier 101.5 ± 0.8 kcal/mol
  C=C.COCC(=N)C#CCCl   ΔE = 29.2 ± 0.8 kcal/mol, barrier 104.1 ± 0.8 kcal/mol  (loss of ethylene)
  CCC(Cl)C#C/N=C\COC   ΔE = 8.4 ± 0.8 kcal/mol, barrier 140.1 ± 0.8 kcal/mol

C#CP(C)C(C)CC
  C/C=C\C.C=C=PC   ΔE = 24.8 ± 0.6 kcal/mol, barrier 50.7 ± 0.6 kcal/mol
  C=C=PC.C=CCC   ΔE = 26.2 ± 0.6 kcal/mol, barrier 51.6 ± 0.6 kcal/mol
  C[C@@H]1CC#P(C)[C@H]1C   ΔE = 28.7 ± 0.6 kcal/mol, barrier 66.8 ± 0.6 kcal/mol
  CC1CCCC#P1C   ΔE = 24.4 ± 0.6 kcal/mol, barrier 73.4 ± 0.6 kcal/mol
  C=C1CCC(C)P1C   ΔE = -28.3 ± 0.6 kcal/mol, barrier 83.8 ± 0.6 kcal/mol
  C#C.C=PC(C)CC   ΔE = 35.6 ± 0.6 kcal/mol, barrier 94.7 ± 0.6 kcal/mol  (loss of acetylene)

CCON(C)C=N
  CC/[NH+]=C/N(C)[O-]   ΔE = -3.0 ± 0.5 kcal/mol, barrier 56.8 ± 2.1 kcal/mol  ([1,4] shift of a group)
  CCO.CN=C=N   ΔE = -19.0 ± 0.5 kcal/mol, barrier 62.3 ± 2.1 kcal/mol  (loss of ethanol)
  C=NC=N.CCO   ΔE = -11.9 ± 0.5 kcal/mol, barrier 64.1 ± 0.5 kcal/mol  (loss of ethanol)
  C#N.CCONC   ΔE = 14.9 ± 0.5 kcal/mol, barrier 74.3 ± 0.5 kcal/mol  (loss of hydrogen cyanide)

N=C=CC(N)S.OCC1NC1=S
  N[C@@H](S)C=C=[NH+][C@]1([S-])N[C@H]1CO   ΔE = 4.9 ± 0.8 kcal/mol, barrier 10.2 ± 0.8 kcal/mol  (addition)
  N#CCC(N)S.OCC1N=C1S   ΔE = -23.8 ± 0.8 kcal/mol, barrier 10.8 ± 0.8 kcal/mol

C=C(F)C(=O)S.C=NC(F)Br
  O=C(S)C(F)CC/N=C(/F)Br   ΔE = -30.9 ± 0.8 kcal/mol, barrier 30.1 ± 0.8 kcal/mol  (addition)
  CC(F)(C/N=C(\F)Br)C(=O)S   ΔE = -32.5 ± 0.8 kcal/mol, barrier 32.3 ± 0.8 kcal/mol  (addition)
  O=C(S)C(F)(Br)CC/N=C/F   ΔE = -29.6 ± 0.8 kcal/mol, barrier 40.2 ± 0.8 kcal/mol
  C=C(F)C(O)(S)C/N=C(\F)Br   ΔE = -11.4 ± 0.8 kcal/mol, barrier 45.8 ± 0.8 kcal/mol  (addition)